Computed activation energies (electronic energies, gas phase; relative to separate molecules; closed-shell steps only)

Start: CC(C)(F)C#N.O[C@@H]1C[C@H]1O

| product | barrier (kcal/mol) |
|---|---|
| CC(C)(F)C(=N)O[C@@H]1C[C@H]1O | 51.9 ± 0.8 |
| CC(C)(F)/C(O)=N/[C@@H]1C[C@H]1O | 86.5 ± 0.8 |

---

Start: C=C(C)CO[SiH2]C

| product | barrier (kcal/mol) |
|---|---|
| C=C(C)C.C[SiH]=O | 51.3 ± 0.5 |
| C[C@@H]1CO[Si@@H](C)C1 | 60.4 ± 0.5 |
| CC1=C[SiH](C)OC1.[H][H] | 70.1 ± 0.5 |
| C[C@@H]1CO[Si@H](C)C1 | 73.4 ± 0.6 |
| C=C(C)C[OH+][SiH2][CH2-] | 73.9 ± 0.5 |
| C=C(C)C=O.C[SiH3] | 78.7 ± 0.5 |
| C=C(CO)C[SiH2]C | 83.2 ± 0.5 |
| CC1CC[SiH2]OC1 | 102.0 ± 0.5 |

---

Start: CN(C)[SiH2]OC[Si](C)(C)C

| product | barrier (kcal/mol) |
|---|---|
| CC[Si](C)(C)O[SiH2]N(C)C | 66.1 ± 0.7 |
| C=NC.C[Si](C)(C)CO[SiH3] | 77.6 ± 0.7 |
| CN1C[SiH]1OC[Si](C)(C)C.[H][H] | 89.2 ± 0.8 |
| C=[Si](C)C.CO[SiH2]N(C)C | 91.9 ± 0.7 |
| C.C=[Si](C)CO[SiH2]N(C)C | 93.3 ± 0.7 |
| CN[SiH](C)OC[Si](C)(C)C | 109.3 ± 2.1 |

---

Start: C=C([SiH2]C)[C@@]1(C)C[C@H]1[SiH2]F

| product | barrier (kcal/mol) |
|---|---|
| C[SiH2][C@H]1C[Si@@H](F)[C@@H]2C[C@]12C | 52.4 ± 0.8 |

---

Start: O=C[SiH2]C[BH2-][NH+]1CC1(F)CS

| product | barrier (kcal/mol) |
|---|---|
| CC(F)(CS)NBC[SiH2]C=O | 50.3 ± 0.8 |
| O=C[SiH2]CBNCC(F)CS | 51.0 ± 0.8 |

---

Start: CC1=CCBO1.COCC(P)P

| product | barrier (kcal/mol) |
|---|---|
| COC[C@@H](P)P[C@H]1CBO[C@@H]1C | 47.1 ± 0.8 |
| CC(P)P.COB1CC=C(C)O1 | 52.1 ± 0.9 |
| C.CC1=CCB(OCC(P)P)O1 | 56.7 ± 0.9 |
| C/C(=C/CBO)COCC(P)P | 91.1 ± 0.8 |

---

Start: BrSOC1=CC1.SC(Cl)C1=CC1

| product | barrier (kcal/mol) |
|---|---|
| S[C@@H](Cl)C1([C@H]2C=C2OSBr)CC1 | 14.0 ± 0.8 |
| S[C@@H](Cl)C1([C@H]2C[C@@H]2OSBr)C=C1 | 16.6 ± 0.8 |
| O=C1C[C@@H]1[C@@]1([C@H](S)Cl)C[C@H]1SBr | 20.9 ± 0.8 |

---

Start: COCCO[SiH2]c1ccc(Cl)cc1

| product | barrier (kcal/mol) |
|---|---|
| CO[SiH2]OCCc1ccc(Cl)cc1 | 86.0 ± 1.0 |
| C=O.CCO[SiH2]c1ccc(Cl)cc1 | 91.3 ± 2.2 |

---

Start: CC1=NCOB1O

| product | barrier (kcal/mol) |
|---|---|
| Cc1[nH+]co[b-]1O | 62.7 ± 0.5 |
| C=C1NCOB1O | 76.2 ± 0.5 |
| CC1=NC=[O+][BH-]1O | 86.6 ± 0.5 |
| C=C1N=COB1O.[H][H] | 95.4 ± 0.5 |

---

Start: CS(=O)[SiH2]OCc1ccc(C#N)cc1

| product | barrier (kcal/mol) |
|---|---|
| C[S+](O)[SiH-]OCc1ccc(C#N)cc1 | 35.4 ± 1.0 |
| [CH2-][S+](O)[SiH2]OCc1ccc(C#N)cc1 | 48.4 ± 1.0 |

---

Start: C#COC(=C\P)/C(C)=C/C

| product | barrier (kcal/mol) |
|---|---|
| CC(=C=CP)C(C)C=C=O | 28.4 ± 0.7 |
| C/C=C(C)/C(C=C=O)=C/P | 57.0 ± 0.8 |

---

Start: C=C(O)C(=O)S.NC1=CSC1

| product | barrier (kcal/mol) |
|---|---|
| C[C@@](O)(C(=O)S)[C@@H]1SCC1=N | 22.1 ± 0.8 |
| C[C@@](O)(C(=O)S)[C@H]1SCC1=N | 28.6 ± 0.8 |
| C=C(O)[C@@](O)(S)[C@@H]1SC=C1N | 30.4 ± 0.8 |
| C=C(O)C(O)(S)NC1=CSC1 | 39.1 ± 0.8 |
| CC(O)(NC1=CSC1)C(=O)S | 50.4 ± 2.1 |